Loss of methanethiol, calculated (gas phase, no zero-point energy; products apart; closed-shell steps only; machine-learned potential)

reaction energy, barrier in kJ/mol
COP(=O)(CCCSC)OC>>C=CCP(=O)(OC)OC.CS  97 ± 3  323 ± 3
CCCSC>>C=CC.CS  95 ± 2  293 ± 2
CO[C@@H](CSC)[C@H](S)Cl>>C=C(OC)C(S)Cl.CS  75 ± 3  310 ± 3
CSCCCP(C)(C)=O>>C=CCP(C)(C)=O.CS  98 ± 3  320 ± 3
COCCCSC>>C=CCOC.CS  102 ± 2  321 ± 9
CSC(C)P(C)F>>C=CP(C)F.CS  100 ± 2  303 ± 2